Computed reactions, easiest found (electronic energies, gas phase; reactants and products apart; closed-shell steps only; machine-learned potential)

# C/C=C(O)/C(C)=C(/Cl)NC

| product | barrier (kcal/mol) | reaction energy (kcal/mol) |
|---|---|---|
| CC/C(O)=C(C)\C(Cl)=N\C | 22.1 ± 0.7 | -10.0 ± 0.7 |
| CN[C@@]1(Cl)C(C)=C(O)[C@H]1C | 41.4 ± 0.7 | +0.4 ± 0.7 |
| C/C=C(\O)C(C)/C(Cl)=N/C | 50.6 ± 0.7 | -10.9 ± 0.7 |
| C/C(C(=N)Cl)=C(\O)C(C)C | 66.4 ± 0.7 | -14.6 ± 0.7 |


# COC1(N)CON1C

| product | barrier (kcal/mol) | reaction energy (kcal/mol) |
|---|---|---|
| C/N=C(\N)OC.C=O | 40.8 ± 2.1 | -37.5 ± 0.6 |
| CN1OCC1=N.CO | 50.0 ± 0.6 | +14.0 ± 0.6 |


# CNC(=S)C(C)O

| product | barrier (kcal/mol) | reaction energy (kcal/mol) |
|---|---|---|
| C/N=C(/S)C(C)O | 44.3 ± 0.5 | +18.4 ± 0.5 |
| CN[C@@]1(S)O[C@@H]1C | 49.5 ± 0.5 | +32.0 ± 0.5 |
| CN/C(S)=C(/C)O | 62.1 ± 0.5 | +15.2 ± 0.5 |
| CSC(=N)C(C)O | 71.4 ± 0.5 | +7.8 ± 0.5 |
| C=CC(=S)NC.O | 74.9 ± 0.5 | +16.2 ± 0.5 |
| CNC(=S)C(C)=O.[H][H] | 87.1 ± 0.5 | +21.2 ± 0.5 |
| C.CNC(=S)C=O | 87.4 ± 0.5 | +12.2 ± 0.5 |


# C[C@@]12O[C@@H]1S[C@H]2S

| product | barrier (kcal/mol) | reaction energy (kcal/mol) |
|---|---|---|
| C[C@@]1(C=S)O[C@@H]1S | 38.2 ± 0.5 | -0.9 ± 0.5 |
| CC(C=S)OC=S | 63.5 ± 0.5 | -14.4 ± 0.5 |
| CC1=C(S)SC1O | 64.5 ± 0.5 | -15.5 ± 0.5 |


# C=C(F)OC.C[Si]1(O)CN1

| product | barrier (kcal/mol) | reaction energy (kcal/mol) |
|---|---|---|
| C=C(F)CN[Si](C)(O)OC | 32.3 ± 0.8 | -77.6 ± 0.7 |
| CO[C@@](C)(F)O[Si@@]1(C)CN1 | 36.2 ± 0.7 | -26.3 ± 0.7 |
| C=C(NC[Si](C)(O)F)OC | 42.4 ± 0.7 | -77.4 ± 0.7 |
| C=C(F)O[Si](C)(O)NCC | 48.7 ± 0.7 | -86.5 ± 0.7 |
| CO[C@@](C)(F)N1C[Si@@]1(C)O | 61.8 ± 0.7 | -32.3 ± 0.7 |


# CO[C@@H](S)[C@@H](CN)SC

| product | barrier (kcal/mol) | reaction energy (kcal/mol) |
|---|---|---|
| CO.CSC(C=S)CN | 37.5 ± 0.6 | +15.4 ± 0.6 |
| CO/C=C(\CN)SC.S | 55.6 ± 0.6 | +18.2 ± 0.6 |
| COC(S)[C-](C[NH3+])SC | 61.1 ± 0.6 | +55.8 ± 0.7 |
| C=C(SC)C(S)OC.N | 61.1 ± 0.6 | +15.3 ± 0.6 |
| CS.CSC(C=O)CN | 75.7 ± 0.7 | +6.5 ± 0.6 |


# C=C=C=C(CS)SC

| product | barrier (kcal/mol) | reaction energy (kcal/mol) |
|---|---|---|
| CC#CC1(SC)CS1 | 41.5 ± 0.6 | -8.0 ± 0.6 |
| C=CC#CCS.C=S | 44.9 ± 0.6 | +23.0 ± 0.6 |
| CC#C/C(=C\S)SC | 59.5 ± 0.6 | -12.2 ± 0.6 |


# CC1=C(C)SC(Cl)CC1

| product | barrier (kcal/mol) | reaction energy (kcal/mol) |
|---|---|---|
| C=C(C)C(C)=S.C=CCl | 55.2 ± 0.6 | +40.8 ± 0.6 |
| CC(=S)C(C)C/C=C/Cl | 74.7 ± 0.6 | +19.2 ± 0.6 |
| CC1=C(C)SC(CCl)C1 | 77.3 ± 0.6 | -1.0 ± 0.6 |
| C=C(Cl)SC(C)C(=C)C | 92.6 ± 0.6 | +24.2 ± 0.6 |
| CC(C)=C1CCC(Cl)S1 | 110.2 ± 0.7 | -0.1 ± 0.6 |